Calculated barriers (electronic energies, gas phase; relative to separate molecules; closed-shell steps only)

C#C/C(=C\CC)CN
* C=C=C(/C=C/C)CN, barrier 2.15 ± 0.02 eV
* C=C=C(/C=C\C)CN, barrier 2.25 ± 0.03 eV
* C=C=C(CN)C1CC1, barrier 2.95 ± 0.09 eV
* C#CC(=C)/C=C/C.N, barrier 3.11 ± 0.02 eV

---

CC(=N)C(N)OC=O
* CC(=N)C=N.O=CO, barrier 0.90 ± 0.02 eV
* C/C(N)=C\N.O=C=O, barrier 2.17 ± 0.03 eV
* C/C(N)=C/N.O=C=O, barrier 2.36 ± 0.02 eV
* C=C1N[C@H](O)O[C@H]1N, barrier 2.77 ± 0.03 eV
* C=C(N)C(N)OC=O, barrier 3.09 ± 0.02 eV
* C/C(=N/C=O)C(N)O, barrier 3.39 ± 0.03 eV

---

CC/C(N)=C(\CC)CN
* C=C(CC)C(=N)CC.N, barrier 1.63 ± 0.03 eV
* CC[C@]1(N)CC[C@@H]1CN, barrier 3.60 ± 0.09 eV
* CC[C@H](N)[C@@]1(CC)CN1, barrier 3.76 ± 0.03 eV
* CC.CCC(=C=N)CN, barrier 4.87 ± 0.03 eV

---

CC[C@H]1CC[C@@H]1[C@@H](O)Br
* Br.CC[C@H]1CC[C@@H]1C=O, barrier 1.15 ± 0.03 eV
* CC[C@H]1CC[C@H](O)[C@H]1Br, barrier 4.22 ± 0.03 eV

---

CC/C(S)=C(\CC(C)F)ON
* C=CC/C(ON)=C(/S)CC.F, barrier 2.66 ± 0.03 eV
* C.C=C(S)/C(=C/C(C)F)ON, barrier 3.67 ± 0.09 eV

---

O=C=C1CP1.ON1CC1(O)Cl
* O/C(OC1(Cl)CN1O)=C1\CP1, barrier 1.70 ± 0.03 eV

---

N[C@H]1O[C@@H]1Cl.O=C1COO1
* O=C(COO)N[C@H]1O[C@@H]1Cl, barrier 1.32 ± 0.03 eV

---

O=C1[C@H]2C[C@@H]1S2
* O=C=CCC=S, barrier 1.33 ± 0.09 eV

---

CC/C=C/N(N)C(N)O
* CCC/C=N\N.NC=O, barrier 1.69 ± 0.03 eV
* CC/C=C/N(N)C=N.O, barrier 2.03 ± 0.03 eV
* CCC/C=N\N.N=CO, barrier 2.17 ± 0.03 eV

---

C[C@]12O[C@H]1C2=S.OC1=C(N=S)N1
* CC1(S/N=C2N=C/2O)OC=C1S, barrier -0.73 ± 0.04 eV

---

C=NOC1(CCl)CCOC1
* CN=O.ClCC1=CCOC1, barrier 2.53 ± 0.03 eV
* CN=O.ClCC1=COCC1, barrier 2.58 ± 0.03 eV
* CN=O.Cl/C=C1/CCOC1, barrier 2.68 ± 0.03 eV
* C=NO.Cl/C=C1\CCOC1, barrier 2.92 ± 0.03 eV
* C=CC(CO)(CCl)ON=C, barrier 3.74 ± 0.03 eV

---

O/C=C\CC1=C(F)SC1
* C=C(C/C=C\O)C(F)=S, barrier 1.22 ± 0.03 eV
* O=C[C@H]1C[C@]12CS[C@H]2F, barrier 1.89 ± 0.03 eV
* O=CCCC1=C(F)SC1, barrier 2.94 ± 0.03 eV